Isomers by computed energy, kJ/mol (electronic energies, gas phase; best shapes found; ±3 kJ/mol)

isomer,energy
C/C(=C/Cl)CCBr,0
CC1(C(Cl)Br)CC1,34
C[C@]1(CCl)C[C@H]1Br,35

isomer,energy
N=C1CC[SiH2]C=C1N(S)C=O,0
SN1CON=C2CC[SiH2]C=C21,149
SN1CONC2=CC[SiH2]C=C21,209
SN1CONC2=C1C[SiH2]C=C2,210
SN1CONC2=C1C=[SiH]CC2,291

isomer,energy
C[C@H](CNS)[C@@H]1ONC[C@H]1C,0
C[C@H]1CNO[C@H]1[C@H](C)CNS,10
C/C(=C/C(C)CNO)CNS,40

isomer,energy
CN/C(C(Cl)=C(C)C)=C(/C)N,0
C=C(N)/C(NC)=C(\Cl)C(C)C,29
C=[NH+][C-](C(=C)N)C(Cl)C(C)C,121

isomer,energy
N#CC(N)(C[SiH3])C/C=C\Br,0
C=CC(Br)C(=N)C(=N)C[SiH3],45
C=CC(Br)/C([SiH3])=N/C(=C)N,70
C=C[C@H](Br)C1=N[C@]1(N)C[SiH3],135
C=C/C(Br)=C1/[N-]C1([NH3+])C[SiH3],266

isomer,energy
CC[C@H](C)O[Si@](C)(O)[C@H](C)Br,0
CC[C@H](C)O[Si@@](Br)(CC)CO,70
CC[C@H](C)O[Si@@H](CO)[C@H](C)Br,237